Computed activation energies (electronic energies, gas phase)

# CC#C[C@H]1C[C@@]1(C)F
1. C=C(F)CC=C=CC; barrier 226 ± 2 kJ/mol
2. CC#C/C=C(/C)CF; barrier 252 ± 9 kJ/mol
3. C=C(C#CC)C(C)F; barrier 311 ± 9 kJ/mol
4. C=C=C=CC(C)(C)F; barrier 323 ± 2 kJ/mol
5. CC#CC1C=C1C.F; barrier 325 ± 2 kJ/mol  (loss of hydrogen fluoride)
6. C=C=C=CCC(C)F; barrier 331 ± 2 kJ/mol
7. C/C(F)=C1\[C@H]2C[C@@]12C; barrier 356 ± 2 kJ/mol
8. C=C(F)C(C)C#CC; barrier 418 ± 2 kJ/mol